Isomers, calculated energies in kcal/mol (electronic energies, gas phase; best shapes found)

isomer,energy
CC#C/C(CBr)=N/O,0.0
CC#C/C(CBr)=[NH+]/[O-],6.5 ± 0.6
C=C=C=C(CBr)NO,21.4 ± 0.6

---

isomer,energy
O=[N+]([O-])C/C([SiH3])=N/O,0.0
O=NOC/C([SiH3])=N/O,2.5 ± 0.6
[O-]/[N+](O)=C\C([SiH3])=N\O,9.2 ± 0.6
[O-]/[N+](O)=C/C([SiH3])=N/O,10.4 ± 0.6
C=C([SiH3])N(O)ON=O,39.2 ± 0.6

---

isomer,energy
C=N[C@@H]1N=C[C@H](O)S1,0.0
CN1O[C@H]2C=N[C@@H]1S2,37.1 ± 0.6
[C-]#[N+]C1SCON1C,48.0 ± 0.6
CN([O-])C1N=CC=[S+]1,54.9 ± 2.1

---

isomer,energy
N=C(O)CC(F)F,0.0
O/N=C\CC(F)F,40.4 ± 0.5
[O-]/[NH+]=C\CC(F)F,49.5 ± 0.5
O=NCCC(F)F,56.2 ± 0.5
ON[C]CC(F)F,81.1 ± 0.5

---

isomer,energy
CC1=[NH+][BH-]=NC1,0.0
BN1CC(C)=N1,35.6 ± 0.5
CC12BNN1C2,48.7 ± 0.5
CC12CN3[BH-]1[NH+]32,76.7 ± 0.5

---

isomer,energy
O/N=C(\[SiH3])Cc1ccccc1,0.0
[O-]/[NH+]=C(\[SiH3])Cc1ccccc1,8.7 ± 0.8
O=NC([SiH3])Cc1ccccc1,16.8 ± 0.8
O/N=C1/CC2=CC(C=CC2)[SiH2]1,46.3 ± 0.8
O=N[C@]1([SiH3])C[C@@]12C=CC=CC2,53.2 ± 0.8